[R]C=CCS ([1,3] hydrogen shift): calculated barriers for 5 substituents R (electronic energies, gas phase; closed-shell steps only; lowest routes found; ±2 kcal/mol)

R = 2-thienyl: SC/C=C/c1cccs1 → [S-]CC/C=C1\C=CC=[S+]1

barrier, reaction energy (kcal/mol)
4-methoxyphenyl: 50, 45
2-thienyl: 50, 43
2-furyl: 51, 43
trifluoromethoxy: 55, 50
acetoxy: 57, 47